Easiest reactions found, calculated (electronic energies, gas phase; products apart; closed-shell steps only)

Start: C=C1SC(C)S1
→ C=C([S-])/[S+]=C/C: barrier 41.5 ± 2.0 kcal/mol, energy change 29.8 ± 0.4 kcal/mol
→ C=C([S-])/[S+]=C\C: barrier 47.9 ± 2.0 kcal/mol, energy change 39.8 ± 0.4 kcal/mol
→ C=C1S[S+]1[CH-]C: barrier 49.2 ± 2.0 kcal/mol, energy change 32.9 ± 0.5 kcal/mol


Start: C=CC(=O)C(N)N
→ NC1[NH2+]CC=C1[O-]: barrier 33.3 ± 0.5 kcal/mol, energy change 21.1 ± 0.5 kcal/mol
→ C=CC(=O)C=N.N: barrier 53.4 ± 0.5 kcal/mol, energy change 14.2 ± 0.5 kcal/mol
→ C/C=C(/[O-])C(N)=[NH2+]: barrier 57.5 ± 0.6 kcal/mol, energy change 8.1 ± 0.5 kcal/mol
→ CC=C=O.N=CN: barrier 58.3 ± 0.5 kcal/mol, energy change 14.0 ± 0.5 kcal/mol
→ C=C=C(O)C(N)N: barrier 74.9 ± 0.5 kcal/mol, energy change 23.8 ± 0.5 kcal/mol


Start: CCC1(C)C=CCS1
→ C=C.CC1=CCCS1: barrier 61.7 ± 0.6 kcal/mol, energy change 25.2 ± 0.6 kcal/mol
→ C=C(/C=C\CS)CC: barrier 64.9 ± 2.1 kcal/mol, energy change 20.9 ± 0.6 kcal/mol
→ C/C=C(C)\C=C/CS: barrier 65.4 ± 2.1 kcal/mol, energy change 18.7 ± 0.6 kcal/mol
→ C.CCc1cccs1: barrier 75.2 ± 0.6 kcal/mol, energy change -0.2 ± 0.6 kcal/mol